Calculated reaction path (gas phase, electronic energies; from a machine-learned potential, ±0.5 kcal/mol)

O=CCCC1C=C1 → C1=CO[C@H]2C[C@H]2C1

15
reactant, positions in Å
O 0.600 -2.167 0.307
C -0.182 -1.784 -0.531
C -1.085 -0.594 -0.377
C -0.793 0.268 0.838
C 0.451 1.128 0.701
C 1.681 0.660 -0.019
C 0.988 1.564 -0.637
H -0.285 -2.335 -1.484
H -1.037 -0.018 -1.306
H -2.104 -0.995 -0.333
H -0.688 -0.374 1.714
H -1.649 0.921 1.020
H 0.590 1.798 1.546
H 2.523 -0.004 0.016
H 0.857 2.202 -1.492

15
transition state, 33 kcal/mol above the reactant
O 0.870 -1.680 -0.033
C -0.234 -1.624 -0.615
C -1.151 -0.594 -0.304
C -0.890 0.159 0.961
C 0.385 1.007 0.743
C 1.513 0.393 0.055
C 0.707 1.138 -0.742
H -0.421 -2.257 -1.492
H -0.318 0.307 -1.057
H -2.131 -0.604 -0.760
H -0.710 -0.525 1.791
H -1.725 0.811 1.211
H 0.579 1.779 1.478
H 2.519 0.064 0.217
H 0.876 1.895 -1.489

15
product, -29 kcal/mol relative to the reactant
O 1.033 -1.241 -0.657
C -0.274 -1.609 -0.620
C -1.259 -0.969 0.013
C -1.046 0.263 0.836
C 0.346 0.817 0.653
C 1.351 0.014 -0.112
C 0.782 1.252 -0.728
H -0.434 -2.515 -1.184
H 0.063 1.097 -1.521
H -2.248 -1.395 -0.055
H -1.190 0.016 1.891
H -1.794 1.020 0.592
H 0.738 1.389 1.483
H 2.379 0.015 0.210
H 1.420 2.115 -0.835

Bond lengths, start to saddle to product (Å; atoms in order): C3–H9 1.09, 1.44, 2.89; O1–C6 3.04, 2.17, 1.41; C7–H9 2.65, 1.36, 1.08


C/C(O)=[NH+]/CO → C=[NH+]C(C)=O.O (loss of water)

14
reactant, positions in Å
C -1.667 -0.279 -0.457
O -1.295 -0.192 -1.798
N -0.552 0.141 0.421
C 0.712 -0.108 0.193
C 1.766 0.233 1.173
O 1.109 -0.655 -0.906
H -2.523 0.342 -0.211
H -1.891 -1.322 -0.248
H -1.515 0.669 -2.166
H 0.377 -0.703 -1.560
H -0.781 0.574 1.303
H 1.351 0.565 2.119
H 2.389 -0.647 1.326
H 2.396 1.012 0.746

14
transition state, 22 kcal/mol above the reactant
C -1.511 -0.344 -0.272
O -1.332 0.128 -2.014
N -0.538 0.172 0.472
C 0.784 -0.372 0.343
C 1.779 0.079 1.356
O 0.981 -1.110 -0.584
H -2.508 0.044 -0.126
H -1.408 -1.385 -0.538
H -1.319 1.077 -2.198
H -0.477 -0.238 -2.293
H -0.700 0.996 1.030
H 1.312 0.365 2.293
H 2.496 -0.720 1.517
H 2.318 0.938 0.952

14
product, 17 kcal/mol relative to the reactant
C -1.475 -0.330 -0.213
O -0.976 0.681 -2.371
N -0.542 0.060 0.569
C 0.756 -0.700 0.652
C 1.718 -0.099 1.609
O 0.855 -1.655 -0.038
H -2.403 0.217 -0.265
H -1.325 -1.251 -0.758
H -1.449 1.386 -2.818
H -0.481 0.242 -3.068
H -0.651 0.912 1.108
H 1.264 -0.020 2.597
H 2.606 -0.717 1.655
H 1.983 0.906 1.275

Changing bonds at start, saddle and product (Å; atoms numbered as listed): C1–O2 1.39, 1.81, 2.43; O6–H10 0.98, 2.41, 3.82; O2–H10 1.76, 0.97, 0.96